Calculated reaction energies (electronic energies, gas phase; products apart, ions in contact; closed-shell steps only; ±0.6 kcal/mol)

O=[C:2]1[O:1]C([O-])=C(c2ccncc2)[CH:3]1[OH:4] → O=C(/C(c1ccncc1)=[CH:3]\[C:2](=O)[OH:4])[O-:1] (rearrangement): broken O1–C2, C3–O4; formed C2–O4; ΔE 4.5 kcal/mol

O=C1OC([O-])=C(c2ccncc2)[CH:1]1[OH:2] → O=C1OC(=O)[CH:1]=C1c1ccncc1.[OH-:2] (dissociation): broken C1–O2; ΔE 31.6 kcal/mol

C[C@@H]1[C@@H:2](C=[C:1](C)C)[N:3]1[CH3:4] → CC(/[CH:2]=C\[CH:1](C)C)[N:3]=[CH2:4] (rearrangement): broken C2–N3, C4–H5; formed C1–H5; ΔE -11.1 kcal/mol

CC(=C[C@H:2]1N(C)[C@@H:3]1C)[CH3:1] → CC(/C=[CH:2]/N(C)[CH2:3]C)=[CH2:1] (rearrangement): broken C1–H4, C2–C3; formed C3–H4; ΔE -12.0 kcal/mol

CC(C)=C[C@@H]1[C@@H:1]([CH3:2])[N:3]1C → CC(C)=CC([CH:1]=[CH2:2])[NH:3]C (rearrangement): broken C1–N3, C2–H4; formed N3–H4; ΔE -6.0 kcal/mol

CC(C)=[CH:1][C@@H]1[C@@H](C)[N:2]1C → CC(C)=[C-:1]C1C(C)[NH+:2]1C ([1,3] hydrogen shift): broken C1–H3; formed N2–H3; ΔE 64.0 kcal/mol

C[O:1][N:2]1CC[C@@H](N)[C@@H:3]1C → C[C:3]1=[N:2]CCC1N.C[OH:1] (loss of methanol): broken O1–N2, C3–H4; formed O1–H4; ΔE -23.2 kcal/mol

C[C@H]1[C@H](N)C[CH2:3][N:2]1[O:1]C → C[C@H]1[C@H](N)C[CH:3]=[N:2]1.C[OH:1] (loss of methanol): broken O1–N2, C3–H4; formed O1–H4; ΔE -20.4 kcal/mol

CON1C[CH2:1][C@@H:2]([NH2:3])[C@@H]1C → CON1C[CH:1]=[CH:2]C1C.[NH3:3] (loss of ammonia): broken C1–H4, C2–N3; formed N3–H4; ΔE 18.2 kcal/mol

CON1C[CH2:1][C@@H:2]([NH2:3])[C@@H]1C → CON(C[CH3:1])C(C)[CH:2]=[NH:3] (rearrangement): broken C1–C2, N3–H4; formed C1–H4; ΔE 13.5 kcal/mol